Lowest calculated barriers found (electronic energies, gas phase; reactants and products apart; closed-shell steps only; machine-learned potential)

From COC1NC1=O.N=C1CC1C=O

| product | reaction energy (kcal/mol) | barrier (kcal/mol) |
|---|---|---|
| CO[C@H]1N[C@]1(O)NC1=C[C@@H]1C=O | -9.3 ± 0.9 | 44.2 ± 0.8 |

From N#CC/C=N\N

| product | reaction energy (kcal/mol) | barrier (kcal/mol) |
|---|---|---|
| N=C1CC=NN1 | -8.6 ± 0.4 | 65.9 ± 0.4 |
| N#CC[C]NN | 39.1 ± 0.4 | 79.2 ± 0.4 |
| C#[N+][NH-].CC#N | 42.8 ± 0.4 | 80.0 ± 0.5 |

From C[C@H]1C=C[C@H]2C[C@@]12C

| product | reaction energy (kcal/mol) | barrier (kcal/mol) |
|---|---|---|
| CC1=CC=CCC1C | -13.0 ± 0.3 | 54.2 ± 0.3 |
| C=C(C)/C=C\C=C/C | 7.3 ± 0.3 | 55.3 ± 0.3 |
| CC1=C(C)CC=CC1 | -12.5 ± 0.3 | 56.8 ± 0.3 |
| C=C1CC=CCC1C | -8.9 ± 0.3 | 65.8 ± 0.3 |